Computed reactions and barriers (gas phase, no zero-point energy; products apart; from a machine-learned potential, ±0.7 kcal/mol)

reactant: CCC1=C[C@@H](Cl)[O:1][C@:2]1(N)[OH:3]
product: CC/C(=C/C(Cl)[OH:1])[C:2](N)=[O:3]
bonds: broken O1–C2, O3–H4; formed O1–H4
barrier: 29.4 kcal/mol
reaction energy: -5.8 kcal/mol

reactant: CCC1=C[C@@H](Cl)O[C@:1]1([NH2:2])[OH:3]
product: CCC1=CC(Cl)O[C:1]1=[NH:2].[OH2:3]
bonds: broken C1–O3, N2–H4; formed O3–H4
barrier: 48.9 kcal/mol
reaction energy: 8.0 kcal/mol

* * *

reactant: C=C/C(=[CH:1]\Br)[N:2](C)[C:3](=O)Cl
product: C=C/C([CH:1](Br)[C:3](=O)Cl)=[N:2]\C
bonds: broken N2–C3; formed C1–C3
barrier: 43.8 kcal/mol
reaction energy: 7.1 kcal/mol

reactant: CN(C(=O)Cl)/C(C=[CH2:1])=[CH:2]/Br
product: CN(C(=O)Cl)C1=C[CH2:1][CH:2]1Br
bonds: formed C1–C2
barrier: 48.7 kcal/mol
reaction energy: 2.6 kcal/mol

reactant: CN(/C(=C/Br)[CH:2]=[CH2:1])[C:3](=O)[Cl:4]
product: CN1/C(=C/Br)[CH:2]([Cl:4])[CH2:1][C:3]1=O
bonds: broken C3–Cl4; formed C1–C3, C2–Cl4
barrier: 50.9 kcal/mol
reaction energy: -22.5 kcal/mol

reactant: C[N:3](C(Cl)=[O:4])/[C:2](C=[CH2:1])=C/Br
product: C/[N:3]=C(\Cl)[O:4][CH2:1]C=[C:2]=CBr
bonds: broken C2–N3; formed C1–O4
barrier: 64.8 kcal/mol
reaction energy: 36.1 kcal/mol

reactant: C[N:3](C(Cl)=[O:4])/[C:2](C=[CH2:1])=C/Br
product: C/[N:3]=C(/Cl)[O:4][CH2:1]C=[C:2]=CBr
bonds: broken C2–N3; formed C1–O4
barrier: 73.3 kcal/mol
reaction energy: 41.0 kcal/mol

reactant: CN(/C(C=[CH2:1])=[CH:2]/Br)[C:3](Cl)=[O:4]
product: CN1C2=C[CH2:1][C@:3]1(Cl)[O:4][C@@H:2]2Br
bonds: formed C1–C3, C2–O4
barrier: 86.4 kcal/mol
reaction energy: 63.6 kcal/mol

* * *

reactant: OC[B:2]1CC1=[NH:1]
product: OC[B-:2]12CC1=[NH+:1]2
bonds: formed N1–B2
barrier: 22.2 kcal/mol
reaction energy: -12.3 kcal/mol

reactant: OC[B:3]1C[C:2]1=[NH:1]
product: OC[BH:3]C[C:2]#[N:1]
bonds: broken N1–H4, C2–B3; formed B3–H4
barrier: 62.6 kcal/mol
reaction energy: -46.4 kcal/mol